Calculated barriers (electronic energies, gas phase; machine-learned potential)

CO/[CH:1]=C/[NH:2][O:3][CH3:4] → CO[CH2:1]C=[NH:2].[O:3]=[CH2:4] (loss of formaldehyde): broken N2–O3, C4–H5; formed C1–H5; barrier 24 ± 1 kcal/mol

CO/[CH:1]=C/[NH:2][O:3]C → CO[CH:1](C=[NH:2])[O:3]C ([1,3] shift of a group): broken N2–O3; formed C1–O3; barrier 33 ± 1 kcal/mol

CO/C=[CH:1]/[NH:2][O:3]C → COC=[C:1]=[NH:2].C[OH:3] (loss of methanol): broken C1–H4, N2–O3; formed O3–H4; barrier 43 ± 2 kcal/mol

CO/[CH:1]=C/[NH:2]OC → CO[CH2:1]/C=[N:2]/OC ([1,3] hydrogen shift): broken N2–H3; formed C1–H3; barrier 53 ± 1 kcal/mol